Computed activation energies (electronic energies, gas phase; relative to separate molecules; closed-shell steps only)

**BO.COC(=O)c1ccco1**

| product | barrier (eV) |
|---|---|
| COC(OBO)c1ccco1 | 0.74 ± 0.03 |
| COC(=O)[C@@H]1C=C[C@@H](BO)O1 | 1.67 ± 0.03 |

**O=[O+][O-].OCc1ccco1**

| product | barrier (eV) |
|---|---|
| OC[C@@]12OC=C[C@@H]1OOO2 | 0.10 ± 0.04 |
| OCC1=C[C@@H]2OOO[C@@H]2O1 | 0.15 ± 0.04 |

**CC(C)=C(O)C(F)ON**

| product | barrier (eV) |
|---|---|
| C=C(C)/C(O)=C\ON.F | 2.56 ± 0.03 |
| CC(C)/C(O)=C\F.N=O | 2.59 ± 0.03 |
| C=C(C)/C(O)=C\F.NO | 3.44 ± 0.03 |

**O=CF.c1c[nH]cn1**

| product | barrier (eV) |
|---|---|
| F[C@@H]1O[C@H]2C=N[C@@H]1N2 | 1.38 ± 0.02 |
| O=C[C@@H]1NC=N[C@@H]1F | 2.12 ± 0.03 |
| O[C@@H](F)[C@@H]1C=NC=N1 | 2.15 ± 0.02 |
| O=C(F)C1C=NCN1 | 2.17 ± 0.02 |
| O=C(F)C1N=CCN1 | 2.19 ± 0.02 |
| OC(F)n1ccnc1 | 2.27 ± 0.02 |

**C=CC(=C)C.O=CCO**

| product | barrier (eV) |
|---|---|
| CC1=CCC(CO)OC1 | 1.16 ± 0.02 |
| CC1=CCOC(CO)C1 | 1.18 ± 0.02 |
| C=CC(=C)CC(O)CO | 1.23 ± 0.02 |
| C=CC(C)(C)O/C=C\O | 1.44 ± 0.02 |
| C=C(C)C(C)O/C=C\O | 1.51 ± 0.02 |
| C=C=C(C)CC(O)CO | 1.65 ± 0.02 |
| C/C=C(/C)CC(=O)CO | 1.70 ± 0.02 |
| C/C=C(/C)CC(O)C=O | 1.74 ± 0.09 |
| C=C(C)CCO/C=C\O | 1.76 ± 0.02 |
| C=CC(=C)COCCO | 1.99 ± 0.02 |
| C=C(C)CCC(=O)CO | 2.01 ± 0.02 |
| C=C(C)C(C)OCC=O | 2.24 ± 0.02 |

**C#[N+][O-].[SiH3]c1ccco1**

| product | barrier (eV) |
|---|---|
| [SiH3][C@@]12C=NO[C@@H]1C=CO2 | 0.68 ± 0.03 |
| [SiH3]C1=C[C@@H]2ON=C[C@@H]2O1 | 0.70 ± 0.03 |
| C=NO[SiH2]c1ccco1 | 0.81 ± 0.03 |
| [O-][N+]#C[C@@H]1C=C[C@@H]([SiH3])O1 | 1.72 ± 0.03 |
| [O-][N+]#CC1([SiH3])C=CCO1 | 1.81 ± 0.03 |
| C=NOc1ccc([SiH3])o1 | 1.88 ± 0.09 |

**CC(=C=CO)C=N**

| product | barrier (eV) |
|---|---|
| CC(=C=C[O-])C=[NH2+] | 2.00 ± 0.02 |
| C#N.CC#CCO | 2.06 ± 0.02 |
| C/C(C=N)=C/C=O | 2.15 ± 0.02 |
| C.N=CC#CC=O | 3.81 ± 0.02 |
| CC(=C=CO)C#N.[H][H] | 4.49 ± 0.02 |
| CC1=CC(O)N=C1 | 4.59 ± 0.02 |

**N/C([O-])=C/CC=O**

| product | barrier (eV) |
|---|---|
| [NH-]/C(O)=C/CC=O | 1.64 ± 0.02 |
| N=C([O-])/C=C\CO | 1.87 ± 0.02 |
| N=C([O-])CCC=O | 1.91 ± 0.02 |
| N/C([O-])=C/C=C/O | 2.97 ± 0.02 |
| NC1=[C-]CC(O)O1 | 3.22 ± 0.02 |